Loss of hydrogen chloride, calculated barrier and reaction energy (gas phase, electronic energies; products apart; closed-shell steps only; from a machine-learned potential, ±2 kJ/mol)

(barrier, reaction energy; kJ/mol)
CC(=O)NC(Cl)CCCCl → CC(=O)/N=C/CCCCl.Cl: 150, 103
O=[N+]([O-])CCC(S)Cl → Cl.O=[N+]([O-])CCC=S: 181, 67
CCC(Cl)c1ccccc1 → C/C=C/c1ccccc1.Cl: 214, 67
NCC(Cl)CCC(N)=O → Cl.NC/C=C/CC(N)=O: 216, 94
C=CC(Cl)CCC(C)(C)C → C=C/C=C\CC(C)(C)C.Cl: 219, 62
C=CCC(Cl)CC → C=C/C=C/CC.Cl: 226, 65
NC(=O)CCC(Cl)CC(=O)O → Cl.NC(=O)CC/C=C/C(=O)O: 232, 76
CC#CC(Cl)CC → C=C=C=CCC.Cl: 233, 112
ClC(CCBr)C1CCC1 → BrCCC=C1CCC1.Cl: 233, 90
C#CC(Cl)CC → C#C/C=C\C.Cl: 235, 53
CCC(Cl)CO → CCCC=O.Cl: 235, 40
CC(=O)CC(Cl)CCC(F)(F)F → CC(=O)/C=C\CCC(F)(F)F.Cl: 235, 80
CCC(Cl)COC → CC/C=C\OC.Cl: 237, 71
CCC(Cl)C(C)C → CCC=C(C)C.Cl: 239, 79
C#CCC(Cl)CC → C#CC/C=C/C.Cl: 242, 83
C=CCC(Cl)CC[SiH3] → C=CC/C=C/C[SiH3].Cl: 242, 79
C=C(C)CCC(Cl)COC → C=C(C)C/C=C\COC.Cl: 245, 90
O=C(O)CCC(Cl)B(O)O → Cl.O=C(O)C/C=C/B(O)O: 247, 84
CN(C)CCCCl → C=CCN(C)C.Cl: 251, 80
O=C(O)CCCC(F)Cl → Cl.O=C(O)CC/C=C/F: 254, 87
CCC(Cl)C(=O)O → C/C=C/C(=O)O.Cl: 255, 53
CS(=O)(=O)CCCCl → C=CCS(C)(=O)=O.Cl: 255, 79
COC(=O)CCCCl → C=CCC(=O)OC.Cl: 257, 87
C#CCC(Cl)CCCOC → C#CC/C=C\CCOC.Cl: 265, 89
N#CCC(Cl)CCCl → Cl.N#CC/C=C/CCl: 268, 83